Computed reactions and their energies (gas phase, electronic energies; reactants and products apart; closed-shell steps only; from a machine-learned potential, ±3 kJ/mol)

# C[C@@]1(C(=O)F)[C@@H](F)[C@@H]1Br
1. CC(C(=O)F)/C(F)=C/Br; energy change -35 kJ/mol
2. C=C(C(=O)F)C(Br)CF; energy change -43 kJ/mol
3. CC(/C(F)=C\Br)=C(/O)F; energy change 42 kJ/mol

# COC(C)(Cl)NC(C)=N
1. CO/C(C)=N/C(C)=N.Cl; energy change 32 kJ/mol
2. C=C(NC(C)=N)OC.Cl; energy change 89 kJ/mol
3. CC(=N)/N=C(/C)Cl.CO; energy change 71 kJ/mol
4. C=C(N)NC(C)(Cl)OC; energy change 40 kJ/mol

# C=CC#CC=O.C[SiH2]C(=S)Cl
1. C[SiH2]C1(Cl)SCC=C=C1C=O; energy change -86 kJ/mol
2. C=CC(=C=C=O)SC(Cl)[SiH2]C; energy change -115 kJ/mol
3. C=CC1=C=COC(Cl)([SiH2]C)S1; energy change -24 kJ/mol
4. C=CC=C=CO[SiH](C)C(=S)Cl; energy change -207 kJ/mol
5. C=CC#CCO[SiH](C)C(=S)Cl; energy change -200 kJ/mol
6. C[SiH](CC=C=CC=O)C(=S)Cl; energy change -156 kJ/mol
7. CC=C=C(C=O)[SiH](C)C(=S)Cl; energy change -180 kJ/mol

# CN1O[Si]1(C)O.NC12CP1CO2
1. CN1[C@@]2(N)CP(CO2)O[Si@@]1(C)O; energy change -547 kJ/mol

# C=C(CC(O)CO)/N=C\C
1. OCC(O)CC1=NCCC1; energy change -88 kJ/mol

# C=C(N)C([SiH3])N(C)OC(C)=N
1. C=C(N)/C=N/C.CC(=N)O[SiH3]; energy change -209 kJ/mol
2. C=C(N)/C([SiH3])=N/C.CC(N)=O; energy change -142 kJ/mol
3. C=NC([SiH3])C(=C)N.CC(N)=O; energy change -131 kJ/mol
4. C=C(N)[C@@H]1[SiH2]N[C@H](C)ON1C; energy change -94 kJ/mol
5. C=NC([SiH3])C(=C)N.CC(=N)O; energy change -87 kJ/mol